Computed activation energies (gas phase, electronic energies; ±0.6 kcal/mol)

reactant: N[C@H]1CN[C@@H:1]([NH2:2])[C:3]1=C=O
product: NC(CN[CH:1]=[NH:2])[CH:3]=C=O
bonds: broken C1–C3, N2–H4; formed C3–H4
barrier: 40.2 kcal/mol

reactant: N[C@H]1C[NH:1][C@@H:2]([NH2:3])C1=C=O
product: NC(C[NH2:1])C(=C=O)[CH:2]=[NH:3]
bonds: broken N1–C2, N3–H4; formed N1–H4
barrier: 57.1 kcal/mol

reactant: N[C@H]1C[NH:1][C@@H:2]([NH2:3])C1=C=O
product: NC1C[N:1]=[CH:2]C1=C=O.[NH3:3]
bonds: broken N1–H4, C2–N3; formed N3–H4
barrier: 57.6 kcal/mol